Computed reactions, easiest found (gas phase, electronic energies; relative to separate molecules; machine-learned potential)

Reactions of C=C(Br)C#CS.C=CCNCl
1. C=C(Br)C(=C=S)C(C)CNCl; Ea = 15 ± 1 kcal/mol   ΔE -41 ± 1 kcal/mol  (addition)
2. C=C(Br)C(=C=S)CCCNCl; Ea = 17 ± 1 kcal/mol   ΔE -41 ± 1 kcal/mol  (addition)
3. SC1=C=C(Br)CC(CNCl)C1; Ea = 25 ± 1 kcal/mol   ΔE -25 ± 1 kcal/mol  ([4+2] cycloaddition)
4. C=C(Br)C#CSCCCNCl; Ea = 41 ± 2 kcal/mol   ΔE -27 ± 1 kcal/mol  (addition)